Isomers, calculated energies in kJ/mol (gas phase, electronic energies; best shapes found; from a machine-learned potential)

| isomer | energy |
|---|---|
| N=C(Cl)C1CCNS1 | 0 |
| C=NSC(=N)C(C)Cl | 41 ± 2 |
| C=NSC(C)C(=N)Cl | 46 ± 2 |
| C/C=C(\Cl)NCN=S | 154 ± 9 |

| isomer | energy |
|---|---|
| CCC1=C(C#N)C(Cl)CC1 | 0 |
| C=N/C=C1/C(=C)CCC1Cl | 115 ± 3 |
| C=N/C=C1\C(=C)CCC1Cl | 118 ± 3 |
| C=C1CCC(Cl)C1=C=NC | 144 ± 3 |
| CC1=C(C2=NC2)C(Cl)CC1 | 157 ± 3 |
| C=NC#CC(=C)CCCCl | 262 ± 3 |

| isomer | energy |
|---|---|
| C=CC1=C(C)BC(=C)N1C=O | 0 |
| C=CC1=C(C)B2CC2N1C=O | 131 ± 3 |
| C=C=C=C(C)B1CC1/N=C/O | 283 ± 3 |

| isomer | energy |
|---|---|
| COP(C)(=N)O | 0 |
| CONP(C)O | 253 ± 2 |
| COP(C)NO | 272 ± 2 |

| isomer | energy |
|---|---|
| CC1(O)NC(=O)CP1F | 0 |
| CC1ONC(=O)CP1F | 198 ± 3 |
| CC1ON=C(O)CP1F | 225 ± 3 |
| C=CP(F)CC(=O)NO | 234 ± 3 |

| isomer | energy |
|---|---|
| C[C@@H](N)[C@@]1(CCl)CS1 | 0 |
| C[C@@H](N)[C@]1(CCl)CS1 | 9 ± 2 |
| CC(N)/C(=C/Cl)CS | 25 ± 2 |
| C=C([C@H](C)N)[C@@H](S)Cl | 36 ± 2 |

| isomer | energy |
|---|---|
| CC1=CSSC1(N)F | 0 |
| C/C(N)=C(\F)SC=S | 84 ± 2 |
| CC(N)(C=S)C(F)=S | 88 ± 2 |
| CC(F)(S)C(=N)C=S | 90 ± 2 |
| C[C@@]1(C(F)=S)N[C@H]1S | 121 ± 2 |

| isomer | energy |
|---|---|
| CS[C@@H]1SC(F)=C=C(C)[C@H]1C | 0 |
| CS[C@@H]1SC(F)=C=C(C)[C@@H]1C | 6 ± 3 |
| CSC(S)/C(C)=C(/C)C#CF | 59 ± 3 |

| isomer | energy |
|---|---|
| CCB(C=S)CN | 0 |
| NCB1CCC1S | 24 ± 2 |
| NCBCCC=S | 39 ± 2 |

| isomer | energy |
|---|---|
| B[C@@](C)(N)C(=O)O[C@H](C)N | 0 |
| [BH3-]CC(=[NH2+])C(=O)OC(C)N | 43 ± 3 |
| C[C@H](N)OC(=O)[C@]1([NH3+])[BH2-]C1 | 61 ± 3 |